Easiest reactions found, calculated (gas phase, electronic energies; reactants and products apart; machine-learned potential)

# C1=NCCC1.O=C=C1OCP1
1. C1#COC2CCCN2PCO1; barrier 85 ± 3 kJ/mol   ΔE 31 ± 3 kJ/mol
2. O/C(=C1\OCP1)N1C=CCC1; barrier 90 ± 3 kJ/mol   ΔE -101 ± 3 kJ/mol  (addition)
3. O=C[C@]1([C@H]2CCC=N2)OCP1; barrier 162 ± 3 kJ/mol   ΔE -165 ± 3 kJ/mol  (addition)

# CCN(C)SSC(C)(C)SC
1. C/C=N/C.CSC(C)(C)SS; barrier 224 ± 9 kJ/mol   ΔE 44 ± 3 kJ/mol

# OCC1CN=CO1
1. C1N[C@H]2OC[C@@H]1O2; barrier 222 ± 2 kJ/mol   ΔE 27 ± 2 kJ/mol
2. O=C/N=C\CCO; barrier 283 ± 2 kJ/mol   ΔE 21 ± 2 kJ/mol
3. O/C=N\C/C=C/O; barrier 289 ± 2 kJ/mol   ΔE 55 ± 2 kJ/mol
4. OC1CN=COC1; barrier 303 ± 2 kJ/mol   ΔE 6 ± 2 kJ/mol
5. O=CNC/C=C/O; barrier 317 ± 2 kJ/mol   ΔE -13 ± 2 kJ/mol
6. C=C1CN=CO1.O; barrier 326 ± 2 kJ/mol   ΔE 45 ± 2 kJ/mol  (loss of water)
7. C1=NCCO1.C=O; barrier 467 ± 2 kJ/mol   ΔE 96 ± 2 kJ/mol  (loss of formaldehyde)